[R][SiH2]Cl with ozone (addition): calculated barriers for 7 substituents R (gas phase, electronic energies; relative to separate molecules; lowest routes found)

R = trifluoromethyl: FC(F)(F)[SiH2]Cl.O=[O+][O-] → OOO[SiH](Cl)C(F)(F)F

| R | barrier (kJ/mol) | reaction energy (kJ/mol) |
|---|---|---|
| trifluoromethyl | 61 ± 3 | -324 ± 3 |
| carboxy | 63 ± 3 | -333 ± 2 |
| cyclobutyl | 64 ± 9 | -336 ± 3 |
| isopropyl | 65 ± 2 | -334 ± 2 |
| ethyl | 65 ± 2 | -335 ± 2 |
| 2-hydroxyethyl | 70 ± 3 | -333 ± 3 |
| propargyl | 71 ± 3 | -334 ± 2 |